Computed reactions, easiest found (gas phase, no zero-point energy; reactants and products apart; closed-shell steps only; machine-learned potential)

Reactant: CC[SiH2][C@@H](O)[C@H](C)O
Product: C/C=C/O.CC[SiH2]O
Barrier: 36.8 ± 0.6 kcal/mol
Reaction energy: -14.6 ± 0.6 kcal/mol

Reactant: CC[SiH2][C@@H](O)[C@H](C)O
Product: C/C=C(\O)[SiH2]CC.O
Barrier: 67.9 ± 0.6 kcal/mol
Reaction energy: 6.8 ± 0.6 kcal/mol

Reactant: CC[SiH2][C@@H](O)[C@H](C)O
Product: CC[SiH2]/C=C(/C)O.O
Barrier: 73.0 ± 0.6 kcal/mol
Reaction energy: -0.5 ± 0.6 kcal/mol

Reactant: CC[SiH2][C@@H](O)[C@H](C)O
Product: C=CC(O)[SiH2]CC.O
Barrier: 74.1 ± 0.6 kcal/mol
Reaction energy: 14.9 ± 0.6 kcal/mol

Reactant: CC[SiH2][C@@H](O)[C@H](C)O
Product: CC=O.CC[SiH2]CO
Barrier: 82.2 ± 2.1 kcal/mol
Reaction energy: 16.9 ± 0.6 kcal/mol

Reactant: CC[SiH2][C@@H](O)[C@H](C)O
Product: C.CC[SiH2]C(O)C=O
Barrier: 86.5 ± 0.6 kcal/mol
Reaction energy: 8.6 ± 0.6 kcal/mol

Reactant: C#C[C@@]1(CC)C[C@H](C)N1C
Product: C=C=C(CC)CC(C)N=C
Barrier: 38.0 ± 0.7 kcal/mol
Reaction energy: -7.9 ± 0.7 kcal/mol

Reactant: C#C[C@@]1(CC)C[C@H](C)N1C
Product: C#C/C(=C/C)CC(C)NC
Barrier: 69.6 ± 0.7 kcal/mol
Reaction energy: -2.7 ± 0.7 kcal/mol

Reactant: CC1=C(O)C[C@@H](O)[C@H](C)C1
Product: CC1=C=C[C@@H](O)[C@H](C)C1.O
Barrier: 88.3 ± 0.4 kcal/mol
Reaction energy: 58.1 ± 0.4 kcal/mol

Reactant: CC1=C(O)C[C@@H](O)[C@H](C)C1
Product: CCC/C(C)=C(/O)CC=O
Barrier: 90.8 ± 0.4 kcal/mol
Reaction energy: 14.0 ± 0.4 kcal/mol

Reactant: CC1=C(O)C[C@@H](O)[C@H](C)C1
Product: C/C(O)=C(/C)CC(C)C=O
Barrier: 92.3 ± 0.4 kcal/mol
Reaction energy: 12.7 ± 0.4 kcal/mol

Reactant: CC1=C(O)C[C@@H](O)[C@H](C)C1
Product: CC(=C=O)C[C@@H](C)[C@@H](C)O
Barrier: 92.4 ± 0.4 kcal/mol
Reaction energy: 18.1 ± 0.4 kcal/mol

Reactant: C/C(=C/O)C(=O)S
Product: C/C(C=O)=C(/O)S
Barrier: 7.0 ± 0.5 kcal/mol
Reaction energy: 5.9 ± 0.5 kcal/mol

Reactant: C/C(=C/O)C(=O)S
Product: C/C(=C/O)C(O)=S
Barrier: 33.4 ± 0.5 kcal/mol
Reaction energy: 1.2 ± 0.5 kcal/mol

Reactant: C/C(=C/O)C(=O)S
Product: CC(=C=O)C=O.S
Barrier: 37.0 ± 0.5 kcal/mol
Reaction energy: 26.8 ± 0.5 kcal/mol

Reactant: C/C(=C/O)C(=O)S
Product: CC(C=O)C(=O)S
Barrier: 68.4 ± 0.5 kcal/mol
Reaction energy: 4.7 ± 0.5 kcal/mol

Reactant: COCSS.ON1CC1Cl
Product: COCSSC(Cl)CNO
Barrier: 36.3 ± 2.1 kcal/mol
Reaction energy: -35.7 ± 0.7 kcal/mol

Reactant: C=CC(P)(S)[SiH2]O
Product: C=CC1([SiH2]O)[PH3]S1
Barrier: 35.1 ± 0.5 kcal/mol
Reaction energy: 21.4 ± 0.5 kcal/mol

Reactant: C=CC(P)(S)[SiH2]O
Product: C/C=C(/P)S.O=[SiH2]
Barrier: 43.5 ± 0.5 kcal/mol
Reaction energy: 42.0 ± 0.5 kcal/mol

Reactant: C=CC(P)(S)[SiH2]O
Product: C/C=C(/P)S.[OH+]=[SiH-]
Barrier: 49.2 ± 0.5 kcal/mol
Reaction energy: 41.5 ± 0.5 kcal/mol

Reactant: C=CC(P)(S)[SiH2]O
Product: C=CC(=P)[SiH2]O.S
Barrier: 55.4 ± 2.1 kcal/mol
Reaction energy: 17.4 ± 0.5 kcal/mol

Reactant: C=CC(P)(S)[SiH2]O
Product: C=CC(=P)S.O[SiH3]
Barrier: 55.6 ± 0.5 kcal/mol
Reaction energy: 27.3 ± 0.5 kcal/mol

Reactant: C=C[SiH](S)C/C(O)=C/C
Product: C[C@@H]1C(=O)C[Si@@H](S)[C@@H]1C
Barrier: 36.3 ± 0.6 kcal/mol
Reaction energy: -25.5 ± 0.6 kcal/mol

Reactant: C[C@@H]1CC[C@]1(C)N(C)N
Product: C=N[C@@]1(C)CC[C@H]1C.N
Barrier: 68.6 ± 2.1 kcal/mol
Reaction energy: -10.0 ± 0.6 kcal/mol